Easiest reactions found, calculated (gas phase, no zero-point energy; reactants and products apart; machine-learned potential)

{
  "reactant": "COC(C)(N)OC(N)=O",
  "reactions_ev": [
    {
      "product": "COC(C)=N.NC(=O)O",
      "reaction_energy": 0.22,
      "barrier": 0.5,
      "error": 0.03
    },
    {
      "product": "C=C(N)OC.NC(=O)O",
      "reaction_energy": 0.76,
      "barrier": 1.05,
      "error": 0.03
    },
    {
      "product": "COC(C)(N)OC(=N)O",
      "reaction_energy": 0.9,
      "barrier": 2.35,
      "error": 0.03,
      "type": "[1,3] hydrogen shift"
    }
  ]
}

---

{
  "reactant": "CPC(=O)SS.NCCC(F)Br",
  "reactions_ev": [
    {
      "product": "CPC(=O)NCCC(F)Br.SS",
      "reaction_energy": -0.33,
      "barrier": 0.83,
      "error": 0.04
    }
  ]
}

---

{
  "reactant": "C=C=C1CC(N)=C1C",
  "reactions_ev": [
    {
      "product": "C=C=C=C(C)C(=C)N",
      "reaction_energy": 0.02,
      "barrier": 1.54,
      "error": 0.02,
      "type": "ring opening"
    },
    {
      "product": "C=C=C(N)CC#CC",
      "reaction_energy": 0.48,
      "barrier": 2.46,
      "error": 0.03
    },
    {
      "product": "C=C=C(C)C(C)=C=N",
      "reaction_energy": -0.01,
      "barrier": 3.95,
      "error": 0.03
    }
  ]
}

---

{
  "reactant": "CN1SC1/N=N/C#N",
  "reactions_ev": [
    {
      "product": "C/N=C(S)/N=N/C#N",
      "reaction_energy": -0.91,
      "barrier": 1.93,
      "error": 0.09
    },
    {
      "product": "C=NS/C=N/NC#N",
      "reaction_energy": -0.84,
      "barrier": 2.42,
      "error": 0.03
    }
  ]
}

---

{
  "reactant": "CSN/C=N/CSN",
  "reactions_ev": [
    {
      "product": "C=S.N=CNCSN",
      "reaction_energy": 0.62,
      "barrier": 1.66,
      "error": 0.02
    },
    {
      "product": "CS/N=C/NCSN",
      "reaction_energy": -0.05,
      "barrier": 2.11,
      "error": 0.02,
      "type": "[1,3] hydrogen shift"
    },
    {
      "product": "CSN/C=N/C=S.N",
      "reaction_energy": 0.01,
      "barrier": 2.64,
      "error": 0.02,
      "type": "loss of ammonia"
    },
    {
      "product": "C=NC=N.CSSN",
      "reaction_energy": 0.37,
      "barrier": 2.9,
      "error": 0.09
    },
    {
      "product": "C=S.N/C=N/CSN",
      "reaction_energy": 0.67,
      "barrier": 2.96,
      "error": 0.02
    }
  ]
}

---

{
  "reactant": "C=CC(=O)P(NCF)N(C)O",
  "reactions_ev": [
    {
      "product": "C=C/C(O)=P\\NCF.CN=O",
      "reaction_energy": 1.88,
      "barrier": 2.0,
      "error": 0.03
    },
    {
      "product": "C=CC(=O)P(N=C)N(C)O.F",
      "reaction_energy": 0.97,
      "barrier": 2.15,
      "error": 0.03,
      "type": "loss of hydrogen fluoride"
    },
    {
      "product": "CC1ON(C)P(NCF)C1=O",
      "reaction_energy": -0.46,
      "barrier": 2.73,
      "error": 0.03
    },
    {
      "product": "C=CC(=O)P(N=C)NCF.O",
      "reaction_energy": -0.98,
      "barrier": 2.74,
      "error": 0.04,
      "type": "loss of water"
    }
  ]
}